Lowest calculated barriers found (electronic energies, gas phase; reactants and products apart)

From C=C=CCCl.Cl

| product | barrier (kcal/mol) | reaction energy (kcal/mol) | kind |
|---|---|---|---|
| C#CCCCl.Cl | 35.0 ± 0.4 | 0.0 ± 0.4 |  |
| C/C(Cl)=C/CCl | 37.3 ± 0.4 | -32.8 ± 0.4 | addition |
| C=C(Cl)CCCl | 40.2 ± 0.4 | -31.3 ± 0.4 | addition |
| C/C(Cl)=C\CCl | 41.2 ± 0.4 | -31.4 ± 0.4 | addition |
| C=CC(Cl)CCl | 42.7 ± 0.4 | -29.3 ± 0.4 | addition |

---

From C=C=C.Cl

| product | barrier (kcal/mol) | reaction energy (kcal/mol) | kind |
|---|---|---|---|
| C#CC.Cl | 33.6 ± 0.3 | -1.4 ± 0.3 |  |
| C=C(C)Cl | 39.2 ± 0.3 | -32.2 ± 0.3 | addition |
| C=CCCl | 47.6 ± 0.3 | -28.3 ± 0.3 | addition |
| C=C=CCl.[H][H] | 100.0 ± 0.3 | 21.3 ± 0.3 |  |

---

From C=C=CS(C)(=O)=O.Cl

| product | barrier (kcal/mol) | reaction energy (kcal/mol) | kind |
|---|---|---|---|
| C=C(Cl)C=S(C)(=O)O | 20.0 ± 0.6 | 9.9 ± 0.6 | addition |

---

From C#N.C=C=CF

| product | barrier (kcal/mol) | reaction energy (kcal/mol) | kind |
|---|---|---|---|
| C#CC(F)C=N | 33.5 ± 0.4 | -8.8 ± 0.4 | addition |
| N=CCC#CF | 38.5 ± 0.4 | 3.1 ± 0.4 | addition |
| C#CC(F)N=C | 40.0 ± 0.4 | -5.2 ± 0.4 | addition |
| C=NCC#CF | 46.3 ± 0.5 | 11.8 ± 0.4 | addition |
| C#CC/N=C\F | 58.0 ± 0.4 | -11.8 ± 0.4 |  |

---

From C#N.C=C=CC(C)=O

| product | barrier (kcal/mol) | reaction energy (kcal/mol) | kind |
|---|---|---|---|
| CC(=O)C#CCC=N | 36.4 ± 0.6 | -5.1 ± 0.6 | addition |
| C=C=C(C=N)C(C)=O | 87.6 ± 0.7 | -10.7 ± 0.6 | addition |

---

From C#N.C=C=COC(C)=O

| product | barrier (kcal/mol) | reaction energy (kcal/mol) | kind |
|---|---|---|---|
| C#CC(C=N)OC(C)=O | 33.1 ± 0.6 | -7.5 ± 0.6 | addition |
| CC(=O)OC#CCC=N | 38.5 ± 0.6 | -0.9 ± 0.7 | addition |
| C#CC(N=C)OC(C)=O | 40.5 ± 0.7 | -1.7 ± 0.6 | addition |
| C=C=COC(=C)OC=N | 47.7 ± 0.6 | 20.5 ± 0.6 | addition |

---

From C#N.C=C=CS(C)(=O)=O

| product | barrier (kcal/mol) | reaction energy (kcal/mol) | kind |
|---|---|---|---|
| C#CC(C=N)S(C)(=O)=O | 33.2 ± 0.6 | -7.5 ± 0.6 | addition |
| C=C1C=S(C)(=O)OC=N1 | 34.0 ± 0.7 | 6.7 ± 0.7 | [4+2] cycloaddition |
| C=C(C#N)C=S(C)(=O)O | 44.5 ± 0.7 | -3.0 ± 0.7 | addition |
| C=C=C=S(C)(=O)OC=N | 52.4 ± 0.6 | 40.8 ± 0.7 | addition |
| C=C=CS(=C)(=O)OC=N | 55.3 ± 0.6 | 42.0 ± 0.6 | addition |
| [C-]#[N+]C(=C)CS(C)(=O)=O | 66.5 ± 0.7 | -21.3 ± 0.6 | addition |
| C=C=CS(=O)(=O)CC=N | 90.3 ± 0.7 | -5.3 ± 0.6 | addition |

---

From C#N.C=C=C[N+](=O)[O-]

| product | barrier (kcal/mol) | reaction energy (kcal/mol) | kind |
|---|---|---|---|
| C=C1C=[N+]([O-])OC=N1 | 25.1 ± 0.6 | -30.6 ± 0.6 | [4+2] cycloaddition |
| C#[N+][O-].C=C=CN=O | 93.2 ± 0.7 | 41.0 ± 0.6 | substitution at oxygen |